Calculated reactions (gas phase, electronic energies; closed-shell steps only)

Start: C=CCCCN=O
1. CC1CCC=NO1; activation energy 157 ± 2 kJ/mol
2. C=CCC/C=N/O; activation energy 257 ± 2 kJ/mol

---

Start: O=NC(CBr)c1ccc(Cl)cc1
1. ClC1=C[C@H]2ON=C(CBr)[C@H]2C=C1; activation energy 254 ± 4 kJ/mol
2. O/N=C(\CBr)c1ccc(Cl)cc1; activation energy 260 ± 4 kJ/mol
3. O/N=C(/CBr)c1ccc(Cl)cc1; activation energy 350 ± 5 kJ/mol

---

Start: COC(CSC)N=O
1. COC(/C=[S+]/C)N[O-]; activation energy 181 ± 3 kJ/mol
2. CN=O.CSCC=O; activation energy 252 ± 2 kJ/mol
3. CO/C(CSC)=N/O; activation energy 256 ± 2 kJ/mol
4. C=[S+]C.CO/C=N/[O-]; activation energy 257 ± 9 kJ/mol
5. COCCSCN=O; activation energy 269 ± 9 kJ/mol

---

Start: COC(=O)CC(N=O)OC(C)=O
1. COC1(O)CC(OC(C)=O)=NO1; activation energy 172 ± 4 kJ/mol
2. COC(=O)C/C(=N\O)OC(C)=O; activation energy 287 ± 4 kJ/mol
3. C=C(O)OC(CC(=O)OC)N=O; activation energy 318 ± 4 kJ/mol

---

Start: CCCC(N=O)C(N)=O
1. CCC/C=[NH+]\[O-].N=C=O; activation energy 169 ± 3 kJ/mol
2. CCC/C=N/O.N=C=O; activation energy 182 ± 3 kJ/mol
3. CCCC(N=O)C(=N)O; activation energy 208 ± 3 kJ/mol
4. CCC/C(N=O)=C(\N)O; activation energy 235 ± 3 kJ/mol
5. CCC/C(N=O)=C(/N)O; activation energy 237 ± 3 kJ/mol
6. CCC/C(=N/O)C(N)=O; activation energy 248 ± 3 kJ/mol
7. N[C@]1(O)CCC[C@@H]1N=O; activation energy 347 ± 3 kJ/mol

---

Start: CC(=O)NC(CN(C)C)N=O
1. C/C(O)=N/C(CN(C)C)N=O; activation energy 238 ± 3 kJ/mol
2. CC(=O)N/C(CN(C)C)=N/O; activation energy 263 ± 3 kJ/mol
3. CC(=N)OC(CN(C)C)N=O; activation energy 300 ± 3 kJ/mol
4. CC(=O)[NH2+]C([CH-]N(C)C)N=O; activation energy 349 ± 3 kJ/mol
5. C.CN(C)CC(N=O)N=C=O; activation energy 373 ± 3 kJ/mol
6. CC(=O)/N=C\N=O.CN(C)C; activation energy 441 ± 3 kJ/mol

---

Start: C#CC(Cc1ccccc1)N=O
1. O=NC1=C=CC2CC=CC=C2C1; activation energy 407 ± 9 kJ/mol

---

Start: CC(C)N=O
1. CC(C)=[NH+][O-]; activation energy 187 ± 1 kJ/mol
2. C/C=[N+](\C)[O-]; activation energy 256 ± 2 kJ/mol
3. CC(C)=NO; activation energy 274 ± 1 kJ/mol
4. C/C=N/OC; activation energy 284 ± 9 kJ/mol
5. CCCN=O; activation energy 347 ± 8 kJ/mol